Calculated relative energies of isomers, kJ/mol (electronic energies, gas phase; best shapes found; ±2 kJ/mol)

| isomer | energy |
|---|---|
| CNC(C)(O)NN | 0 |
| CC(C)(NN)NO | 137 |
| CC(C)([N-]O)[NH2+]N | 362 |

| isomer | energy |
|---|---|
| C/C=C1/P(N)C1(C)C | 0 |
| CC#CC(C)(C)PN | 20 |
| CC1=C2C(C)(C)[PH]12N | 170 |